Partners for CSc1ccc[nH]1: lowest calculated barriers found (electronic energies, gas phase; relative to separate molecules; machine-learned potential)

| partner | products | barrier (kJ/mol) | reaction energy (kJ/mol) |
|---|---|---|---|
| ozone | CSC1=C[C@@H]2OOO[C@@H]2N1 | 11 ± 3 | -172 ± 3 |
| hydrogen chloride | CSC1(Cl)C=CCN1 | 76 ± 2 | 30 ± 2 |
| formonitrile oxide | CS[C@@]12NC=C[C@@H]1C=NO2 | 77 ± 3 | -111 ± 3 |
| nitrone | CSC1=[NH+]C(CN(C)[O-])C=C1 | 105 ± 3 | 97 ± 9 |
| dimethylborane | CS[C@@H]1C=C[C@@H](B(C)C)N1 | 141 ± 3 | -19 ± 3 |
| furan | CS[C@@]12C=C[C@@H](N1)[C@H]1OC=C[C@H]12 | 141 ± 4 | 45 ± 4 |
| vinyl alcohol | CSC1=CCC(CC=O)N1 | 155 ± 3 | -41 ± 3 |